Substituent effects on [R]CO with methyl vinyl ether (addition), computed (gas phase, no zero-point energy; relative to separate molecules; closed-shell steps only; lowest routes found; machine-learned potential)

R = trifluoromethyl: C=COC.OCC(F)(F)F → COCCOCC(F)(F)F

| R | barrier (kJ/mol) | reaction energy (kJ/mol) |
|---|---|---|
| trifluoromethyl | 265 ± 3 | -41 ± 3 |
| trimethylsilyl | 257 ± 3 | -49 ± 3 |
| trifluoromethoxy | 266 ± 3 | -39 ± 3 |
| carboxy | 278 ± 2 | -33 ± 2 |
| amino | 284 ± 2 | -33 ± 2 |
| methoxycarbonyl | 272 ± 2 | -34 ± 2 |
| methyl | 278 ± 1 | -40 ± 1 |
| 4-aminophenyl | 278 ± 4 | -45 ± 4 |
| ethynyl | 261 ± 1 | -45 ± 1 |
| cyclopropyl | 267 ± 2 | -42 ± 2 |
| tert-butyl | 262 ± 2 | -46 ± 2 |
| isopropenyl | 267 ± 2 | -45 ± 2 |
| chloromethyl | 270 ± 2 | -37 ± 2 |
| H | 263 ± 1 | -45 ± 1 |